Isomers, calculated energies in kcal/mol (gas phase, no zero-point energy; best shapes found; machine-learned potential, ±0.6 kcal/mol)

isomer,energy
COCC(C)N=C=N,0
CO[C@@H]1C(N)=N[C@H]1C,4
CO[C@@H]1C(=N)N[C@H]1C,4
C/C=N/C(N)=C/OC,4